Calculated reactions, lowest barriers found (gas phase, no zero-point energy; relative to separate molecules; products apart, ions in contact; closed-shell steps only; from a machine-learned potential)

{"reactant": "C=C(C)CN=C=[NH+]C(C)=O", "reactions_kcal_mol": [{"product": "CC(=O)NC1=NC[C+](C)C1", "barrier": 24.1, "reaction_energy": -1.9, "error": 0.7, "type": "ring closure (ring of 5)"}, {"product": "C=C(C)CN=C=NC(C)=[OH+]", "barrier": 38.8, "reaction_energy": -3.8, "error": 0.7, "type": "[1,3] hydrogen shift"}, {"product": "C=C1CN=C=[NH+]C(C)OC1", "barrier": 54.5, "reaction_energy": 19.0, "error": 0.7}]}

{"reactant": "C/C=N\\OCOC(C)SS", "reactions_kcal_mol": [{"product": "C/C=N\\OC/[O+]=C\\C.[S-]S", "barrier": 62.6, "reaction_energy": 59.9, "error": 2.1, "type": "dissociation"}]}

{"reactant": "CC(=S)[C@H](N)[C@@]1(C)CO1", "reactions_kcal_mol": [{"product": "CC(=S)[C@H](N)[C@H](C)C=O", "barrier": 60.7, "reaction_energy": -17.5, "error": 2.1}, {"product": "CC(=S)C=N.CC1CO1", "barrier": 90.5, "reaction_energy": 21.7, "error": 0.6}]}

{"reactant": "CC(=[NH2+])C(=O)[S-].NC[SiH]1CO1", "reactions_kcal_mol": [{"product": "CO[SiH](CN)OC(=S)C(C)=N", "barrier": -4.6, "reaction_energy": -74.2, "error": 0.8}, {"product": "CC(=N)C(=S)OC[SiH](O)CN", "barrier": 23.1, "reaction_energy": -49.0, "error": 0.8}]}